Computed reactions, easiest found (gas phase, electronic energies; products apart; machine-learned potential, ±0.5 kcal/mol)

reaction, reaction energy, barrier (kcal/mol)
COC(Cl)C(N)=O >> COC(Cl)C(=N)O  12.3  48.6
COC(Cl)C(N)=O >> CCl.NC(=O)C=O  7.1  75.8
COC(Cl)C(N)=O >> C[NH2+]C([O-])(Cl)C=O  19.3  81.3
COC(Cl)C(N)=O >> CO[C@]1(N)O[C@H]1Cl  32.8  84.6
COC(Cl)C(N)=O >> COCCl.N=C=O  15.8  88.3